Addition: 6 computed examples (electronic energies, gas phase; relative to separate molecules; closed-shell steps only; machine-learned potential, ±0.8 kcal/mol)

(barrier, reaction energy; kcal/mol)
C1=C[C@H]2N=N[C@@H]12.NC1=COCC1>>NC1=CCO[C@@H]1N1N[C@@H]2C=C[C@@H]21  32  -23
C=CSC(N)=S.SC1CN1CCl>>C[C@@H](SC(N)=S)S[C@@H]1CN1CCl  37  -27
C=C1C=CN=N1.NCc1nc(Cl)co1>>C=C1NN=CC1NCc1nc(Cl)co1  40  -15
NC1CSNO1.NN1C=NOC1>>NN1CON[C@@H]1N[C@H]1CSNO1  58  -3
NC1CSNO1.NN1C=NOC1>>NN1CON[C@@H]1N[C@@H]1CSNO1  60  -1
COC(P)SC.NC1=CCC=C1>>CO[C@@H](P[C@H]1CC=C(N)C1)SC  67  -22